[4+2] cycloaddition: 5 computed examples (gas phase, no zero-point energy; relative to separate molecules; ±0.04 eV)

barrier in eV
C#C/C=C(/C)F.CC1(O)C=C1F>>C[C@]1(F)C=C=C[C@]2(F)[C@H]1[C@@]2(C)O  1.02
C#CCC(=C)Cl.C=CC(=S)NN>>C=C(Cl)CC1=CCC=C(NN)S1  1.08
C=C1C(=O)N1F.Cc1ncc(F)o1>>C[C@@]12C[C@@]3(C(=O)N3F)[C@@](F)(C=N1)O2  0.71
C#C/C=C(/C)F.CC1(O)C=C1F>>C[C@@]1(F)C=C=C[C@]2(F)[C@H]1[C@@]2(C)O  1.08
C#CCC(=C)Cl.C=CC(=S)NN>>C=C(Cl)CC1=CSC(NN)=CC1  1.20